[R]COP(=O)(OC)OC: calculated barriers for 7 substituents R (gas phase, electronic energies; closed-shell steps only; lowest routes found; from a machine-learned potential, ±0.8 kcal/mol)

R = ethyl: CCCOP(=O)(OC)OC → CCCOP1(O)(OC)CO1

barrier, kcal/mol
COP(=O)(OC)OCC(C)(C)C → COP1(O)(OCC(C)(C)C)CO1: 67.7
CCCOP(=O)(OC)OC → CCCOP1(O)(OC)CO1: 67.8
COP(=O)(OC)OCCF → COP1(O)(OCCF)CO1: 68.0
COP(=O)(OC)OCN(C)C → COP1(O)(OCN(C)C)CO1: 68.0
COP(=O)(OC)OCCl → COP1(O)(OCCl)CO1: 69.9
COP(=O)(OC)OCC(F)(F)F → COP1(O)(OCC(F)(F)F)CO1: 70.2
COP(=O)(OC)OCC(=O)O → COP1(O)(OCC(=O)O)CO1: 71.7